Lowest calculated barriers found (gas phase, electronic energies; relative to the pair in contact; products in contact; closed-shell steps only; ±0.6 kcal/mol)

reactant: CC(=O)C/C=C\O.[Cl-]
product: C[C@H]1C=C[C@@H](O)O1.[Cl-]
barrier: 72.2 kcal/mol
reaction energy: 9.0 kcal/mol